Calculated reaction energies (gas phase, electronic energies; products apart; closed-shell steps only; machine-learned potential)

# C=C1C[C@@]12O[C@@H]2N
* C=C1CC(=O)C1N, ΔE -41 ± 1 kcal/mol
* C=C1CC1=O.[CH]N, ΔE 48 ± 1 kcal/mol
* C=C1CC1(O)C=N, ΔE -21 ± 1 kcal/mol
* C=C1C=C1C(N)O, ΔE -1 ± 1 kcal/mol
* CC1=C(C(N)=O)C1, ΔE -37 ± 1 kcal/mol

* * *

# CC(=O)C1=CNC(C[SiH3])=NC1
* CC(=O)C12CN=C(C[SiH3])N1C2, ΔE 21 ± 1 kcal/mol
* CC(=O)C1=CNC(C[SiH3])=[NH+][CH-]1, ΔE 45 ± 5 kcal/mol
* C/C(O)=C1/C=NC(C[SiH3])=NC1, ΔE 15 ± 1 kcal/mol
* CC(=O)C1=CN=C=NC1.C[SiH3], ΔE 64 ± 1 kcal/mol